Reactions found by calculation (gas phase, electronic energies; reactants and products apart; closed-shell steps only; machine-learned potential)

reactant: OC(CCl)[CH:2]=[CH2:1].S=C1C[PH:3]1
product: O[C@@H](CCl)[C@H:2]([CH3:1])[P:3]1CC1=S
bonds: broken P3–H4; formed C1–H4, C2–P3
reaction energy: -108 ± 3 kJ/mol
barrier: 156 ± 3 kJ/mol

reactant: C=CC(CCl)[OH:1].S=[C:2]1C[PH:3]1
product: C=CC(CCl)[O:1][PH:3]C[CH:2]=S
bonds: broken O1–H4, C2–P3; formed O1–P3, H4–C2
reaction energy: -151 ± 3 kJ/mol
barrier: 213 ± 3 kJ/mol

reactant: N/C=C1/CC[O:1][CH2:2][PH:3]1
product: N/C=C(/CC[OH:1])[P:3]=[CH2:2]
bonds: broken O1–C2, P3–H4; formed O1–H4
reaction energy: 38 ± 2 kJ/mol
barrier: 241 ± 2 kJ/mol

reactant: C(=C1\CCO[CH2:2][PH:3]1)/[NH2:1]
product: C(C(CCO[CH3:2])=[PH:3])=[NH:1]
bonds: broken N1–H4, C2–P3; formed C2–H4
reaction energy: 85 ± 2 kJ/mol
barrier: 297 ± 3 kJ/mol

reactant: C[C:3](C)(N=[C:4](C)C)[CH2:2][CH3:1]
product: C[C:3](C)=N[CH:4](C)C.[CH2:1]=[CH2:2]
bonds: broken C1–H5, C2–C3; formed C4–H5
reaction energy: 97 ± 3 kJ/mol
barrier: 257 ± 3 kJ/mol

reactant: CCC(C)(C)[N:1]=C(C)[CH3:2]
product: CCC(C)(C)[NH:1]C(C)=[CH2:2]
bonds: broken C2–H3; formed N1–H3
reaction energy: 13 ± 3 kJ/mol
barrier: 261 ± 3 kJ/mol

reactant: CC(C)=[N:3][C:2](C)(C)[CH2:1]C
product: CC(C)=[NH:3].C[CH:1]=[C:2](C)C
bonds: broken C1–H4, C2–N3; formed N3–H4
reaction energy: 57 ± 3 kJ/mol
barrier: 290 ± 3 kJ/mol

reactant: CC(=N[C:2](C)(C)[CH2:1]C)[CH3:3]
product: CC(N=[C:2](C)C)=[CH2:3].C[CH3:1]
bonds: broken C1–C2, C3–H4; formed C1–H4
reaction energy: 68 ± 3 kJ/mol
barrier: 315 ± 3 kJ/mol

reactant: CC[C:1](C)(N=C(C)[CH3:3])[CH3:2]
product: CC/[C:1](C)=N\C(C)=[CH2:3].[CH4:2]
bonds: broken C1–C2, C3–H4; formed C2–H4
reaction energy: 61 ± 3 kJ/mol
barrier: 337 ± 3 kJ/mol

reactant: CC1=C(C)[O:4][C@:3]2(C)OC[C@:1]12[Br:2]
product: CC(/C(C)=[C:1]1/CO[C:3]1(C)[Br:2])=[O:4]
bonds: broken C1–Br2, C3–O4; formed Br2–C3
reaction energy: 49 ± 3 kJ/mol
barrier: 193 ± 4 kJ/mol

reactant: CC1=C(C)[C@@:1]2(Br)[CH2:2][O:3][C@@:4]2(C)O1
product: Cc1o[c:4](C)[c:1](Br)c1C.[CH2:2]=[O:3]
bonds: broken C1–C2, O3–C4
reaction energy: 36 ± 3 kJ/mol
barrier: 212 ± 3 kJ/mol

reactant: CC1=C(C)[C@@]2(Br)C[O:1][C@@:2]2([CH3:3])O1
product: CC1=C(C)C(Br)(C[OH:1])[C:2](=[CH2:3])O1
bonds: broken O1–C2, C3–H4; formed O1–H4
reaction energy: -4 ± 3 kJ/mol
barrier: 225 ± 3 kJ/mol

reactant: CC1=[C:1](C)[C@@]2(Br)[CH2:2][O:3][C@@:4]2(C)[O:5]1
product: CC([C@:1]1(C)[C@](Br)([C:4](C)=[O:3])[CH2:2]1)=[O:5]
bonds: broken C2–O3, C4–O5; formed C1–C2
reaction energy: -7 ± 3 kJ/mol
barrier: 252 ± 3 kJ/mol

reactant: CC1=C(C)[C@@:1]2(Br)[CH2:2][O:3][C@@:4]2(C)O1
product: C/C(O[C:4](C)=[O:3])=C(\C)[C:1](Br)=[CH2:2]
bonds: broken C1–C4, C2–O3
reaction energy: -21 ± 3 kJ/mol
barrier: 273 ± 3 kJ/mol

reactant: C(=[CH2:1])[CH:2]1NC[C:3]1=[CH2:4]
product: C(/[CH3:1])=[CH:2]\NC[C:3]#[CH:4]
bonds: broken C2–C3, C4–H5; formed C1–H5
reaction energy: 20 ± 2 kJ/mol
barrier: 248 ± 2 kJ/mol

reactant: C=C1C[NH:2]C1[CH:1]=C
product: C=C1C[NH2+:2]C1[C-:1]=C
bonds: broken C1–H3; formed N2–H3
reaction energy: 274 ± 2 kJ/mol
barrier: 286 ± 2 kJ/mol

reactant: C=CC1[NH:1]C[C:2]1=[CH2:3]
product: C=C[C@@H]1[N:1]2C[C@@:2]12[CH3:3]
bonds: broken N1–H4; formed N1–C2, C3–H4
reaction energy: 37 ± 2 kJ/mol
barrier: 325 ± 2 kJ/mol

reactant: C[C@@:1]1([OH:2])[C@H]2OC(=[C:3]1C(F)=[S:4])[SiH2]2
product: C[C:1](C1OC(=[C:3]=C(F)[SH:4])[SiH2]1)=[O:2]
bonds: broken C1–C3, O2–H5; formed S4–H5
reaction energy: -102 ± 3 kJ/mol
barrier: 107 ± 3 kJ/mol

reactant: C[C@]1(O)C(C(F)=[S:1])=C2[O:2][C@H]1[SiH2:3]2
product: C[C@]1(O)/C(=C(/F)[SH:1])[C-]2[O+:2]3[C@H]1[Si@@H:3]23
bonds: broken Si3–H4; formed S1–H4, O2–Si3
reaction energy: 75 ± 3 kJ/mol
barrier: 168 ± 4 kJ/mol

reactant: C[C@]1(O)C(C(F)=S)=C2[O:1][C@H]1[SiH2:2]2
product: C[C@]1(O)/C(=C(/F)[S-])C2=[SiH:2][C@@H]1[OH+:1]2
bonds: broken Si2–H3; formed O1–H3
reaction energy: 161 ± 3 kJ/mol
barrier: 240 ± 4 kJ/mol